Calculated reaction path (electronic energies, gas phase; machine-learned potential, ±0.7 kcal/mol)

CSc1cccc(CO)c1 → CSC1=CC2(CC=C1)CO2

20
reactant, positions in Å
C -1.9 -1.0 0.2
C -2.4 0.2 0.5
C -1.6 1.3 0.5
C -0.3 1.3 0.3
C 0.3 0.0 0.1
C -0.5 -1.1 0.0
C 0.2 -2.5 -0.3
S 0.6 2.8 0.4
C 2.3 2.2 0.1
O 0.9 -2.4 -1.5
H -2.5 -1.9 0.2
H -3.5 0.3 0.7
H -2.1 2.3 0.8
H 1.4 -0.1 -0.1
H -0.6 -3.2 -0.3
H 0.9 -2.7 0.5
H 2.9 3.1 0.2
H 2.4 1.8 -0.9
H 2.7 1.5 0.9
H 0.4 -2.1 -2.2

20
transition state, 77 kcal/mol above the reactant
C -1.7 -1.2 -0.2
C -2.3 0.1 -0.2
C -1.6 1.3 0.0
C -0.2 1.2 0.3
C 0.5 -0.1 0.3
C -0.2 -1.2 0.0
C 0.3 -2.5 -0.5
S 0.6 2.7 0.5
C 2.3 2.2 0.8
O 0.0 -2.2 -1.8
H -2.3 -2.0 0.2
H -3.4 0.2 -0.3
H -2.0 2.2 0.0
H 1.6 -0.1 0.4
H -0.2 -3.4 -0.1
H 1.4 -2.6 -0.3
H 2.9 3.2 0.9
H 2.7 1.7 -0.1
H 2.5 1.6 1.6
H -1.4 -1.6 -1.3

20
product, +40 kcal/mol relative to the reactant
C -1.7 -1.2 -0.2
C -2.3 0.2 -0.4
C -1.6 1.2 -0.2
C -0.1 1.1 0.2
C 0.5 -0.1 0.1
C -0.2 -1.2 -0.4
C 0.5 -2.5 -0.4
S 0.6 2.7 0.7
C 2.3 2.2 0.9
O 0.3 -1.8 -1.6
H -2.0 -1.6 0.8
H -3.3 0.3 -0.6
H -2.0 2.2 -0.2
H 1.6 -0.2 0.3
H -0.1 -3.4 -0.4
H 1.5 -2.6 -0.1
H 2.8 3.1 1.1
H 2.7 1.8 -0.1
H 2.4 1.5 1.7
H -2.2 -1.9 -1.0

Changing bonds at start, saddle and product (Å; atoms numbered as listed): O10-H20 0.96, 1.65, 2.52; C1-H20 3.45, 1.21, 1.09; C6-O10 2.44, 2.09, 1.45